Loss of carbon dioxide: 6 computed examples (electronic energies, gas phase; closed-shell steps only; from a machine-learned potential)

(barrier; kJ/mol)
C/C(O)=[O+]/CCC(=O)O>>CC/[O+]=C(/C)O.O=C=O  368 ± 2
CCCC(C)(C#CN)C(=O)O>>CCCC(C)C#CN.O=C=O  312 ± 3
CCCC(C)(C#CN)C(=O)O>>CCCC(C)=C=CN.O=C=O  173 ± 3
CC(O)(NN)C(=O)O>>CC(O)NN.O=C=O  276 ± 2
O=C1OC2CC1=NN2>>N#CCC=N.O=C=O  44 ± 2
C/N=C/C(=O)O>>C=NC.O=C=O  329 ± 2